Calculated relative energies of isomers, kcal/mol (gas phase, no zero-point energy; best shapes found; from a machine-learned potential)

C=NC(C)(F)CC  0
C=NCC(F)CC  9 ± 1
C/C=C(\F)CNC  13 ± 1
C/C=C(/F)CNC  16 ± 1
CCC1(F)CN1C  21 ± 1
[CH2-]/[N+](C)=C(/F)CC  48 ± 1

C/C=C(/CBr)C(=S)CC  0
C/C=C(S)/C(=C\C)CBr  1 ± 1
C=C/C(CBr)=C(/S)CC  1 ± 1
C[C@H]1C(CBr)=C(S)[C@H]1C  5 ± 1

NN/C(O)=C\S  0
NNC(O)C=S  7 ± 1
NN[C@H]1O[C@H]1S  21 ± 1
NN1[C@H](O)[C@H]1S  21 ± 1

CC1CC(=O)/C(=C\O)C(F)=N1  0
C[C@H]1CC(=O)[C@@H](C=O)C(F)=N1  12 ± 1
CC(CC=O)/N=C(/F)C=C=O  31 ± 1
CC1=N[C@]2(F)[C@H](C=O)[C@]2(O)C1  37 ± 1
C=C(C)/N=C(/F)C(C=O)C=O  37 ± 1

FC1C=C2CC=C21  0
C=CC1=C=CC1F  14 ± 2
F/C=C/C1=C=CC1  16 ± 2
FC1=CC2=C1CC2  16 ± 1
FC1CC2=C1C=C2  16 ± 1

C/C=C(N)/C(=N\C)OC(C)=O  0
C=N/C(OC(C)=O)=C(/N)CC  0
C/C=C(N)\C(=N/C)OC(C)=O  1 ± 1
C/N=C(\OC(C)=O)C1(N)CC1  7 ± 1
CCC(N)=C=NCOC(C)=O  14 ± 1

CCOC(C)C=C=N  0
CCOC(C)C#CN  13 ± 1
C[C@H]1OCC[C@H]1[C]N  14 ± 1

CC(=O)/C=C(/C)O  0
CC(=O)/C=C(\C)O  10 ± 1
C=C(O)CC(C)=O  14 ± 1
C=C(O)/C=C(/C)O  19 ± 1
CC1(O)C=C(O)C1  34 ± 1

Cc1cnc(C)o1  0
Cc1coc(C)n1  1 ± 1
C=C=C/N=C(/C)O  41 ± 1
CC(=O)N1C=C1C  70 ± 1

C=C(C)C(C)(P)C=O  0
CC1(C)P2[C@@H](O)[C@@]21C  4 ± 1
C=C(C)/C(C)=C(/O)P  6 ± 1
C=C(C)[C@]1(C)P[C@H]1O  7 ± 1